Easiest reactions found, calculated (gas phase, electronic energies; products apart; closed-shell steps only; from a machine-learned potential)

O=C=NC(F)=C=C1CN1

| product | barrier (kcal/mol) | reaction energy (kcal/mol) | kind |
|---|---|---|---|
| O=C1N=C(F)C#CCN1 | 34.0 ± 0.7 | -6.5 ± 0.6 | [1,5] shift of a group |
| F.O=C=NC#CC1=NC1 | 44.7 ± 0.6 | +10.8 ± 0.6 | loss of hydrogen fluoride |
| O=C1CNC#CC(F)=N1 | 44.7 ± 0.6 | -1.1 ± 0.6 | [1,5] shift of a group |
| FC#CC1=NC1.N=C=O | 54.0 ± 0.7 | +29.2 ± 0.6 | loss of isocyanic acid |
| N=C(C#CF)CN=C=O | 54.1 ± 0.7 | -10.6 ± 0.6 |  |
| O=C=N/C(F)=C/C1=NC1 | 69.4 ± 0.6 | -25.0 ± 0.6 | [1,3] hydrogen shift |

OC(O)O/C=C/C(F)[SiH3]

| product | barrier (kcal/mol) | reaction energy (kcal/mol) | kind |
|---|---|---|---|
| OC(O)O/C=C/C[SiH2]F | 29.6 ± 0.6 | -56.8 ± 0.6 |  |
| O=CCC(F)[SiH3].O=CO | 31.4 ± 0.6 | -7.1 ± 0.6 | loss of formic acid |
| O/C=C/C(F)[SiH3].O=CO | 37.7 ± 0.6 | -0.4 ± 0.6 | loss of formic acid |
| O.O=CO/C=C/C(F)[SiH3] | 43.3 ± 0.6 | +1.3 ± 0.6 | loss of water |
| F.OC(O)O/C=C/C=[SiH2] | 64.0 ± 0.6 | +21.7 ± 0.6 | loss of hydrogen fluoride |

CC(=O)C(C#CO)ON

| product | barrier (kcal/mol) | reaction energy (kcal/mol) | kind |
|---|---|---|---|
| C[C@@]1(O)C(=C=O)[C@@H]1ON | 33.6 ± 0.6 | -4.4 ± 0.6 |  |
| CC1OC(O)=C=C1ON | 45.0 ± 0.6 | -7.6 ± 0.7 |  |
| C/C(O)=C(\C#CO)ON | 46.7 ± 0.6 | +3.3 ± 0.6 |  |
| CC(=O)C(C=C=O)ON | 63.8 ± 0.6 | -31.9 ± 0.6 |  |
| C=C=O.NOC=C=CO | 65.2 ± 0.7 | +18.0 ± 0.6 | loss of ketene |

CCNCC(=O)ON(C)CC

| product | barrier (kcal/mol) | reaction energy (kcal/mol) | kind |
|---|---|---|---|
| C=NCC.CCNCC(=O)O | 55.8 ± 0.8 | -21.8 ± 0.8 |  |

C=C(C)C(O)(O)S

| product | barrier (kcal/mol) | reaction energy (kcal/mol) | kind |
|---|---|---|---|
| C=C(C)C(=O)O.S | 29.2 ± 0.5 | -8.2 ± 0.5 | loss of hydrogen sulfide |
| C=C(C)C(O)=S.O | 35.8 ± 0.5 | -0.7 ± 0.5 | loss of water |
| C=C(C)C(=O)S.O | 42.1 ± 0.5 | -1.9 ± 0.5 | loss of water |
| CC1(C)SC1(O)O | 48.9 ± 0.5 | -4.5 ± 0.5 |  |

COC(F)(C#N)CCN

| product | barrier (kcal/mol) | reaction energy (kcal/mol) | kind |
|---|---|---|---|
| COC1(F)CCNC1=N | 61.8 ± 0.6 | -10.6 ± 0.6 |  |
| C=CC(F)(C#N)OC.N | 62.0 ± 0.6 | +18.2 ± 0.6 | loss of ammonia |
| C=O.N=C=C(F)CCN | 70.9 ± 0.7 | +48.6 ± 0.6 | loss of formaldehyde |
| CNCCC(O)(F)C#N | 73.4 ± 0.6 | -7.3 ± 0.6 |  |
| CO[C@@]1(F)[C]N[C@@H](N)C1 | 80.9 ± 0.6 | +28.2 ± 0.6 |  |
| N=C1COC1(F)CCN | 99.6 ± 0.6 | +13.3 ± 0.6 |  |
| C=N.COC(C)(F)C#N | 106.5 ± 0.7 | +20.8 ± 0.6 |  |

CCC(C)(N)C#CN=C=O

| product | barrier (kcal/mol) | reaction energy (kcal/mol) | kind |
|---|---|---|---|
| C=C.CC(N)=C=CN=C=O | 56.0 ± 0.7 | +19.6 ± 0.7 | loss of ethylene |
| C#CN=C=O.CCC(C)=N | 63.5 ± 0.7 | +19.1 ± 0.7 |  |
| CCC1(C)[NH2+][C-]=C1N=C=O | 75.2 ± 0.7 | +36.0 ± 0.7 |  |
| C[C@@H]1C(=C=NC=O)[C@]1(C)N | 78.3 ± 0.7 | +20.7 ± 0.7 |  |
| CCC1(N)CC1=C=NC=O | 82.9 ± 0.7 | +22.8 ± 0.7 |  |

C[BH-](C)[NH2+]Cc1ccc(C)cc1

| product | barrier (kcal/mol) | reaction energy (kcal/mol) | kind |
|---|---|---|---|
| C[BH-](C)[NH+]1CC12C=CC(C)=CC2 | 81.3 ± 2.2 | +43.1 ± 0.8 |  |